Loss of hydrogen cyanide: 6 computed examples (electronic energies, gas phase; products apart; closed-shell steps only; machine-learned potential)

barrier, reaction energy in eV
C=NOC(=O)[C@H]1OCC2=C[C@H]21 → C#N.O=C(O)[C@H]1OCC2=C[C@H]21: 1.52 ± 0.03, -1.42 ± 0.03
C=NC(C)(C)/C=C/C → C#N.CCC=C(C)C: 1.88 ± 0.03, 0.09 ± 0.02
C=NC1(O)CCC1=C → C#N.CC1=C(O)CC1: 1.98 ± 0.03, 0.10 ± 0.02
C=NC1(O)CNC=N1 → C#N.OC1=NCNC1: 2.13 ± 0.02, 0.29 ± 0.02
C=NC(O)(C=O)SC → C#N.CS/C(O)=C\O: 2.34 ± 0.03, 0.62 ± 0.03
C=C(C(C=N)=C(C)C)C(C)[SiH3] → C#N.C=C(C=C(C)C)C(C)[SiH3]: 4.54 ± 0.09, 0.49 ± 0.03